Calculated relative energies of isomers, kJ/mol (gas phase, no zero-point energy; best shapes found; ±2 kJ/mol)

C/C=C(\O)C1(Cl)CCN=C1C  0
CC(=N)[C@@]1(Cl)C(=O)[C@@H](C)[C@H]1C  38
C=CC(Cl)(C(C)=N)C(=O)CC  38
C=CC(Cl)(C(C)=N)/C(O)=C/C  77

---

N[C@H]([SiH2]F)[C@@H]1CC1=O  0
C=C(/C=C(\N)F)O[SiH3]  1
C[C@@H]1C(=O)N[C@@]1(F)[SiH3]  43
N[C@@](F)([SiH3])[C@@H]1CC1=O  184
O[C@]12C[C@H]1[C@](F)([SiH3])N2  214